Calculated barriers (electronic energies, gas phase; machine-learned potential, ±0.7 kcal/mol)

From CO[C@H]1S[C@H](S)NCC1=O

| product | barrier (kcal/mol) | kind |
|---|---|---|
| CO[C@H]1S[C@H]([S-])[NH2+]CC1=O | 33 | [1,3] hydrogen shift |
| COC1SC=NCC1=O.S | 40 | loss of hydrogen sulfide |
| C=N[C@@H](S)S[C@@H](C=O)OC | 84 |  |